Calculated reactions (gas phase, electronic energies; relative to separate molecules; ±0.02 eV)

C#CC1CO1.C1=CCC=C1

| product | barrier (eV) |
|---|---|
| C1=C[C@@H]2C[C@H]1C=C2[C@H]1CO1 | 0.84 |
| C1=C[C@@H]2C[C@H]1C=C2[C@@H]1CO1 | 0.86 |
| C=C(C1C=CC=C1)C1CO1 | 1.41 |
| C1=CC(/C=C/C2CO2)C=C1 | 1.45 |
| C(=CC1C=CCC1)=C1CO1 | 1.56 |
| C1=COC[C@@H]2CC=C[C@@H]2C=1 | 2.07 |
| C#C[C@@]1([C@@H]2C=CCC2)CO1 | 2.19 |
| C#C[C@@H]1O[C@H]1[C@@H]1C=CCC1 | 2.30 |

* * *

C1=CCC=C1.O=C(O)C1CO1

| product | barrier (eV) |
|---|---|
| O=C(O[C@@H]1C=CCC1)[C@H]1CO1 | 1.34 |
| O[C@@]1([C@@H]2CO2)O[C@H]2C=C[C@@H]1C2 | 1.35 |
| O=C(O)[C@@]1([C@H]2C=CCC2)CO1 | 2.18 |
| O=C(O)[C@@]1([C@@H]2C=CCC2)CO1 | 2.20 |
| O=C(O)[C@@H]1O[C@H]1[C@H]1C=CCC1 | 2.25 |
| O=C(O)[C@@H]1O[C@@H]1[C@H]1C=CCC1 | 2.33 |
| O[C@@H](OC1C=CC=C1)[C@@H]1CO1 | 2.63 |
| O=C(O)[C@@H]1OC[C@H]2C=C[C@@H]1C2 | 2.67 |

* * *

C1=CCC=C1.c1coc(C2CO2)c1

| product | barrier (eV) |
|---|---|
| C1=C[C@@H]2[C@@H]3C=C[C@@]([C@@H]4CO4)(O3)[C@@H]2C1 | 0.93 |
| C1=C[C@@H]2[C@H](C1)[C@@H]1C=C[C@@]2([C@@H]2CO2)O1 | 0.93 |
| C1=C[C@@H]2[C@H]3C=C[C@H](C3)[C@]2([C@H]2CO2)O1 | 1.07 |
| C1=C[C@H]2C[C@@H]1[C@@H]1C=C([C@H]3CO3)O[C@@H]12 | 1.11 |
| C1=CC([C@@H]2C=C([C@H]3CO3)OC2)C=C1 | 1.52 |
| C1=CC([C@@H]2CC=C([C@@H]3CO3)O2)C=C1 | 1.63 |
| C1=C[C@@H](c2ccoc2[C@@H]2CO2)CC1 | 2.03 |
| C1=CC([C@@H]2C=C[C@@H]([C@H]3CO3)O2)C=C1 | 2.10 |